Calculated reactions, lowest barriers found (electronic energies, gas phase; products apart; closed-shell steps only; ±0.02 eV)

F[C@@H]1CCC[C@H](S)C1
1. FC1C=CCCC1.S; barrier 3.03 eV   energy change +0.94 eV  (loss of hydrogen sulfide)
2. CC(F)CCCC=S; barrier 3.70 eV   energy change +0.84 eV
3. CCCC(F)CC=S; barrier 4.59 eV   energy change +0.89 eV